Calculated start, saddle point and product (electronic energies, gas phase; from a machine-learned potential, ±0.03 eV)

CC1(C)NC=CCO1 → C=CC=N.CC(C)=O (retro-[4+2] cycloaddition)

Reactant (Å):
C -1.454 0.193 -1.542
C -0.361 -0.056 -0.528
C 0.349 -1.378 -0.791
N 0.613 1.021 -0.594
C 1.323 1.252 0.589
C 1.071 0.584 1.720
C -0.126 -0.306 1.818
O -1.020 -0.084 0.740
H -1.994 1.102 -1.283
H -1.027 0.293 -2.539
H -2.155 -0.637 -1.539
H -0.340 -2.206 -0.633
H 1.213 -1.499 -0.140
H 0.702 -1.397 -1.820
H 0.246 1.864 -1.010
H 2.118 1.981 0.519
H 1.703 0.718 2.585
H 0.155 -1.365 1.873
H -0.695 -0.075 2.718

Transition state (Å), 1.70 eV above it:
C -1.431 0.538 -1.275
C -0.631 -0.387 -0.373
C -0.196 -1.686 -1.016
N 1.012 0.552 -0.449
C 1.266 1.372 0.545
C 1.007 0.949 1.858
C 0.644 -0.364 2.026
O -1.008 -0.415 0.844
H -1.561 1.502 -0.789
H -0.967 0.671 -2.252
H -2.413 0.091 -1.425
H -1.085 -2.298 -1.177
H 0.477 -2.228 -0.358
H 0.296 -1.521 -1.973
H 1.156 0.977 -1.357
H 1.583 2.393 0.350
H 0.881 1.683 2.641
H 1.066 -1.110 1.371
H 0.226 -0.716 2.956

Product (Å), at +0.65 eV:
C -1.951 0.215 -0.419
C -1.512 -1.065 0.240
C -0.774 -2.042 -0.637
N 1.615 0.711 -1.202
C 1.916 1.585 -0.319
C 1.484 1.455 1.080
C 1.158 0.283 1.632
O -1.721 -1.287 1.414
H -2.496 0.832 0.288
H -1.066 0.741 -0.781
H -2.577 -0.003 -1.285
H -1.415 -2.357 -1.461
H -0.468 -2.907 -0.057
H 0.095 -1.543 -1.071
H 2.023 0.967 -2.098
H 2.500 2.475 -0.558
H 1.466 2.364 1.667
H 1.217 -0.627 1.054
H 0.829 0.211 2.657

Changing bonds at start, saddle and product (Å; atoms numbered as listed): C2–N4 1.45, 1.89, 3.87; C7–O8 1.42, 2.03, 3.29